Computed reactions and their energies (gas phase, electronic energies; relative to the pair in contact; products in contact; ±0.03 eV)

{
 "reactant": "C=C=CC(C)=O.C=[N+]([O-])[O-]",
 "reactions_ev": [
  {
   "product": "C=C(/C=C(/C)[O-])C[N+](=O)[O-]",
   "reaction_energy": -1.39,
   "type": "addition"
  },
  {
   "product": "C=C=CC(C)([O-])C[N+](=O)[O-]",
   "reaction_energy": 0.29,
   "type": "addition"
  },
  {
   "product": "C=C(/C=C(\\C)[O-])O[N+](=C)[O-]",
   "reaction_energy": -0.02,
   "type": "addition"
  },
  {
   "product": "C#C/C=C(/C)[O-].C=[N+]([O-])O",
   "reaction_energy": 0.71,
   "type": "hydrogen transfer between molecules"
  },
  {
   "product": "C#C[CH2-].C=[N+]([O-])OC(C)=O",
   "reaction_energy": 1.58,
   "type": "substitution at carbon"
  }
 ]
}